Calculated reactions, lowest barriers found (gas phase, no zero-point energy; reactants and products apart; closed-shell steps only; machine-learned potential)

product, barrier, reaction energy (kJ/mol)

Reactions of C=C(SNC)C(C)F
C=N.CC(=S)C(C)F	166 ± 2	33 ± 2
C=CC(=C)SNC.F	263 ± 2	55 ± 2  (loss of hydrogen fluoride)
C=C(F)C(C)SNC	359 ± 2	5 ± 2

---

Reactions of C=CC(P)OC.C[NH+]1[BH2-]C(=O)C1
C=CC(P)OC.CN1BC(=O)C1.[H][H]	274 ± 4	56 ± 4  (loss of hydrogen)

---

Reactions of F/C=C1/OC1F.OC1CCO1
F[C@@H]1O[C@H]1[C@@H](F)O[C@H]1CCO1	209 ± 3	-161 ± 3  (addition)
FC[C@@]1(O[C@@H]2CCO2)O[C@@H]1F	219 ± 3	-146 ± 3  (addition)

---

Reactions of C#CC1CCC(=O)O1
O=C1CCC=C=CO1	249 ± 1	67 ± 1  ([3,3] sigmatropic shift)
C#CC(=O)CCC=O	326 ± 1	72 ± 1
C#CC(O)CC=C=O	334 ± 1	132 ± 1
C#CC1CC=C(O)O1	334 ± 1	103 ± 1  ([1,3] hydrogen shift)

---

Reactions of C=NC1(S)NO1.C[C@@]1(P)N[C@H]1N
C/C(=C\N)NPN(C)C1(S)NO1	223 ± 4	-196 ± 4

---

Reactions of CC[C@@]1(C)[C@@H](C)CC[C@]1(C)F
C=C1CC[C@H](C)[C@]1(C)CC.F	221 ± 3	65 ± 3  (loss of hydrogen fluoride)

---

Reactions of CC1(O)NN1F.CO/N=C(\C)F
CON[C@@](C)(F)N1N(F)[C@]1(C)O	204 ± 4	-60 ± 4  (addition)

---

Reactions of C#CNN(C)O.Clc1cccnc1
CN(O)NC1=C[C@@H]2C=C[C@@]1(Cl)C=N2	136 ± 4	-85 ± 4  ([4+2] cycloaddition)

---

Reactions of C[C@@H]1S[C@H]1C[C@@H](C)O
C/C(S)=C/CC(C)O	253 ± 9	11 ± 2
C.C[C@@H]1S[C@H]1CC=O	379 ± 2	53 ± 2  (loss of methane)

---

Reactions of C1=CCCC1.NC1(N)CC1=O
NC1(NC2CCCC2)CC1=O	257 ± 3	-73 ± 3  (addition)
C1=CCCC1.N.NC1=CC1=O	289 ± 3	29 ± 3  (loss of ammonia)

---

Reactions of CNCC(C)(F)C(C)(C)O
C=C(CNC)C(C)(C)O.F	238 ± 3	73 ± 3  (loss of hydrogen fluoride)
CN1CC1(C)C(C)(C)O.F	289 ± 3	109 ± 3  (loss of hydrogen fluoride)
C=C(C)C(C)(F)CNC.O	315 ± 3	75 ± 3  (loss of water)
C.CNCC(C)(F)C(C)=O	369 ± 3	43 ± 3  (loss of methane)
C=C(F)C(C)(C)O.[CH2-][NH2+]C	384 ± 3	381 ± 3
CC(C)=O.CNCC(C)F	393 ± 3	58 ± 3  (loss of acetone)
C=C(C)O.CNCC(C)F	470 ± 3	104 ± 3

---

Reactions of CC/C(Cl)=C\CN
C=C/C(Cl)=C/C.N	219 ± 2	41 ± 2  (loss of ammonia)
CCC#CCN.Cl	277 ± 2	120 ± 2  (loss of hydrogen chloride)
CC=C=CCN.Cl	292 ± 2	122 ± 2  (loss of hydrogen chloride)
CC[C@@H](Cl)[C@H]1CN1	339 ± 2	38 ± 2
C.C=C(Cl)/C=C/N	341 ± 2	48 ± 2  (loss of methane)